Calculated reactions, lowest barriers found (gas phase, electronic energies; relative to separate molecules; machine-learned potential, ±0.8 kcal/mol)

C=NOC1CS1.NSC1=CC1

| product | reaction energy (kcal/mol) | barrier (kcal/mol) | kind |
|---|---|---|---|
| CN(OC1CS1)C1(SN)C=C1 | -12.7 | 37.4 | addition |